Substituent effects on [R]C1=CC(=O)C=CC1=O with formic acid (addition), computed (gas phase, electronic energies; relative to separate molecules; lowest routes found; ±0.6 kcal/mol)

R = isopropyl: CC(C)C1=CC(=O)C=CC1=O.O=CO → CC(C)C1=CC(=O)C(OC=O)CC1=O

| R | barrier relative to R = H (kcal/mol) | reaction energy (kcal/mol) |
|---|---|---|
| 2-oxopropyl | -2 | -9 |
| isopropyl | 0 | -9 |
| trifluoromethyl | 0 | -8 |
| 2-thienyl | -1 | -9 |
| acetoxy | -2 | -9 |
| bromo | -1 | -9 |
| 2-hydroxyethyl | 0 | -8 |
| H | 0 | -9 |
| ethyl | -1 | -9 |
(R = H: 38 kcal/mol)